Calculated reactions, lowest barriers found (electronic energies, gas phase; products apart; closed-shell steps only)

# O=P(O)(O)OCC(O)c1ccncc1

| product | barrier (kcal/mol) | reaction energy (kcal/mol) | kind |
|---|---|---|---|
| OP1(O)(O)OCC(c2ccncc2)O1 | 23.3 ± 1.0 | +7.7 ± 1.0 |  |

# C=COCO/C(N)=C/S

| product | barrier (kcal/mol) | reaction energy (kcal/mol) | kind |
|---|---|---|---|
| N=C1OCOCCC1S | 59.0 ± 0.6 | -18.6 ± 0.6 |  |
| C=COCO.N=C=CS | 64.7 ± 0.6 | +28.3 ± 0.6 |  |
| C=C=O.CO/C(N)=C/S | 79.2 ± 2.1 | +7.2 ± 0.6 | loss of ketene |
| S/C=C1\NCCOCO1 | 89.8 ± 0.6 | -12.2 ± 0.6 |  |